Easiest reactions found, calculated (gas phase, no zero-point energy; relative to separate molecules; products apart, ions in contact; closed-shell steps only; from a machine-learned potential)

{"reactant": "O=C(F)C(=O)C1=CCC1", "reactions_kcal_mol": [{"product": "C=CC(=C)C(=O)C(=O)F", "barrier": 34.6, "reaction_energy": -5.3, "error": 0.6, "type": "ring opening"}, {"product": "O=C1[C@@](O)(F)[C@@]12C=CC2", "barrier": 80.5, "reaction_energy": 51.1, "error": 0.7}, {"product": "O=C1C2=CC[C@@H]2O[C@H]1F", "barrier": 94.6, "reaction_energy": 25.2, "error": 0.7}]}

{"reactant": "N[C@@H](P)[C@](N)(Cl)CSO", "reactions_kcal_mol": [{"product": "Cl.N=C(CSO)C(N)P", "barrier": 25.3, "reaction_energy": 11.6, "error": 0.7, "type": "loss of hydrogen chloride"}, {"product": "Cl.N/C(=C\\SO)C(N)P", "barrier": 26.2, "reaction_energy": 12.3, "error": 0.6, "type": "loss of hydrogen chloride"}, {"product": "Cl.N/C(=C/SO)C(N)P", "barrier": 57.7, "reaction_energy": 14.0, "error": 0.7, "type": "loss of hydrogen chloride"}, {"product": "N=CC(N)(Cl)CSO.P", "barrier": 58.0, "reaction_energy": 18.5, "error": 0.7}, {"product": "N[C@@H](P)[C@](N)(Cl)C=S.O", "barrier": 63.5, "reaction_energy": 5.3, "error": 0.6, "type": "loss of water"}]}

{"reactant": "C=C1NC1=O.O=C1OC=C2ONN12", "reactions_kcal_mol": [{"product": "O=C1OC(CC2=C([O-])N2)C2=[N+]1NO2", "barrier": 20.8, "reaction_energy": 7.5, "error": 2.8, "type": "addition"}, {"product": "C=C1N=C1OC1(O)OC=C2ONN21", "barrier": 21.4, "reaction_energy": 9.6, "error": 0.9, "type": "addition"}, {"product": "C=C1C(=O)N1C1(O)OC=C2ONN21", "barrier": 32.3, "reaction_energy": -1.0, "error": 0.9, "type": "addition"}]}

{"reactant": "C=NC(Br)(NCC)N(C)O", "reactions_kcal_mol": [{"product": "C=NO.CCN/C(Br)=N\\C", "barrier": 44.0, "reaction_energy": 9.5, "error": 0.7}, {"product": "CCN/C(N(C)Br)=[N+](\\C)[O-]", "barrier": 57.0, "reaction_energy": 23.1, "error": 0.7}, {"product": "C=NC(Br)(N=C)NCC.O", "barrier": 63.0, "reaction_energy": -20.9, "error": 0.7, "type": "loss of water"}, {"product": "C/N=C(/Br)N(C)O.CC=N", "barrier": 63.6, "reaction_energy": 19.1, "error": 0.7}]}

{"reactant": "C=C(C)O[SiH](C)C", "reactions_kcal_mol": [{"product": "CC(=O)C[SiH](C)C", "barrier": 42.5, "reaction_energy": 10.8, "error": 0.5, "type": "[1,3] shift of a group"}, {"product": "C=C(C)O.C=[SiH]C", "barrier": 77.3, "reaction_energy": 76.5, "error": 0.5}, {"product": "C#CC.C[SiH](C)O", "barrier": 83.6, "reaction_energy": 30.4, "error": 0.5}, {"product": "C=C=C.C[SiH](C)O", "barrier": 84.9, "reaction_energy": 31.7, "error": 0.5}]}

{"reactant": "CC#CC(C)(C)/N=C/O", "reactions_kcal_mol": [{"product": "CC#CC(C)(C)NC=O", "barrier": 38.6, "reaction_energy": -9.6, "error": 0.6, "type": "[1,3] hydrogen shift"}, {"product": "C=C(C)C#CC.N=CO", "barrier": 74.3, "reaction_energy": 17.9, "error": 0.6}, {"product": "C/C=C1/C(O)=NC1(C)C", "barrier": 94.5, "reaction_energy": -11.0, "error": 0.7}]}

{"reactant": "CCSC(C)(F)N(N)S", "reactions_kcal_mol": [{"product": "CCSC(C)(F)N([NH3+])[S-]", "barrier": 29.4, "reaction_energy": 19.4, "error": 0.6, "type": "[1,3] hydrogen shift"}, {"product": "CCSN(N)C(C)(F)S", "barrier": 72.7, "reaction_energy": -4.2, "error": 0.7}]}

{"reactant": "C=C1BC(C)C1.S=C1CCNC1", "reactions_kcal_mol": [{"product": "CC1CC2(C)[BH-]1[S+]2C1=CCNC1", "barrier": 9.2, "reaction_energy": -28.2, "error": 0.8}]}

{"reactant": "COC1=CCNN=C1", "reactions_kcal_mol": [{"product": "COC1=C[CH-][NH+]=NC1", "barrier": 49.3, "reaction_energy": 14.8, "error": 0.6, "type": "hydrogen shift"}, {"product": "COC1=CN=NCC1", "barrier": 52.9, "reaction_energy": 5.1, "error": 0.6, "type": "[1,5] hydrogen shift"}, {"product": "COC1=CNNC=C1", "barrier": 57.4, "reaction_energy": 10.9, "error": 0.6, "type": "[1,5] hydrogen shift"}, {"product": "COC1=CCN=[NH+][CH-]1", "barrier": 66.3, "reaction_energy": 17.5, "error": 0.6, "type": "[1,2] hydrogen shift"}]}

{"reactant": "C[C@@H]1O[C@@H](Cl)CCP1C", "reactions_kcal_mol": [{"product": "CC=P(C)(Cl)CCC=O", "barrier": 70.8, "reaction_energy": 10.5, "error": 0.7}, {"product": "CC(O)P(C)C/C=C\\Cl", "barrier": 84.0, "reaction_energy": 15.7, "error": 0.6}]}

{"reactant": "C/[S+]=C\\OC(C)(C)C", "reactions_kcal_mol": [{"product": "C/[S+]=C\\OCC(C)C", "barrier": 36.6, "reaction_energy": 8.0, "error": 0.6}, {"product": "CSC(C)[O+]=C(C)C", "barrier": 69.9, "reaction_energy": 5.7, "error": 0.6, "type": "[1,3] shift of a group"}, {"product": "C.CS[C][O+]=C(C)C", "barrier": 90.5, "reaction_energy": 68.5, "error": 0.6, "type": "loss of methane"}, {"product": "C/[S+]=C\\[O+](C)[C-](C)C", "barrier": 115.7, "reaction_energy": 105.6, "error": 2.1, "type": "[1,2] shift of a group"}]}

{"reactant": "CC(C#N)CP.O=C1NC1(F)Cl", "reactions_kcal_mol": [{"product": "C[C@@H](CP)C(=N)OC1=N[C@]1(F)Cl", "barrier": 25.3, "reaction_energy": 0.9, "error": 0.8, "type": "addition"}]}